Calculated reactions, lowest barriers found (gas phase, electronic energies; relative to separate molecules)

reaction, reaction energy, barrier (kcal/mol)
F.Fc1ccc(C2=CC2)cc1 >> Fc1ccc(C2(F)CC2)cc1  -32.1 ± 0.8  40.2 ± 0.8
F.Fc1ccc(C2=CC2)cc1 >> Fc1ccc([C@@H]2C[C@H]2F)cc1  -31.0 ± 0.8  46.8 ± 0.8
F.Fc1ccc(C2=CC2)cc1 >> FC1(F)C=CC(C2=CC2)=CC1  11.3 ± 0.8  60.3 ± 0.8
F.Fc1ccc(C2=CC2)cc1 >> FC1=CC=C(C2=CC2)CC1F  19.1 ± 0.8  63.7 ± 0.8
F.Fc1ccc(C2=CC2)cc1 >> FC1=CCC(F)(C2=CC2)C=C1  25.8 ± 0.8  65.8 ± 0.8
F.Fc1ccc(C2=CC2)cc1 >> FC1(F)C=CC(C2=CC2)C=C1  19.2 ± 0.8  68.7 ± 0.8
F.Fc1ccc(C2=CC2)cc1 >> F[C@@H]1C=CC(C2=CC2)=C[C@H]1F  22.6 ± 0.8  70.5 ± 0.8
C=CC1=CC1.Oc1ccccc1 >> OC1=C[C@@H]2C=C[C@H]1[C@H](C1=CC1)C2  4.2 ± 0.5  34.4 ± 0.5
C#CCC1C=C1.CN=C=NSC >> C#CC[C@@H]1C[C@@H]1/C(N=C)=N\SC  -54.1 ± 0.8  22.4 ± 0.8
C#CCC1C=C1.CN=C=NSC >> C=NC(/C=C/CC1C=C1)=N\SC  -41.4 ± 0.8  29.6 ± 0.9
C#CCC1C=C1.CN=C=NSC >> C=N/C(=N\SC)C(=C)CC1C=C1  -42.1 ± 0.8  33.2 ± 0.9
C#CCC1C=C1.CN=C=NSC >> CS/N=C\N(C)C=C=CC1C=C1  -21.5 ± 0.8  49.9 ± 0.8
C1=C(Oc2ccccc2)C1.c1ccncc1 >> C1=C[C@@H]([C@H]2C=C2Oc2ccccc2)CN=C1  6.7 ± 1.1  44.3 ± 1.2